Calculated reactions, lowest barriers found (gas phase, electronic energies; reactants and products apart; closed-shell steps only)

N[C@]12C[C@H]1NC[C@@H]2[SiH3]
  C[C@H]1NC[C@H]([SiH3])C1=N   barrier 55.8 ± 2.1 kcal/mol; ΔE = -17.9 ± 0.6 kcal/mol
  N[C@]12C[C@H]1NCC[SiH2]2   barrier 97.6 ± 0.6 kcal/mol; ΔE = -6.0 ± 0.6 kcal/mol
  C=N[C@@H]1C[C@]1(N)C[SiH3]   barrier 101.6 ± 0.6 kcal/mol; ΔE = 7.9 ± 0.6 kcal/mol

C[C+]1CCC(F)C1
  CC1(F)C[CH+]CC1   barrier 21.4 ± 0.5 kcal/mol; ΔE = 11.1 ± 0.5 kcal/mol
  CC1CC[C+](F)C1   barrier 34.6 ± 0.5 kcal/mol; ΔE = 2.8 ± 0.5 kcal/mol
  C[C@H]1C[CH+][C@@H](F)C1   barrier 37.7 ± 0.5 kcal/mol; ΔE = 28.1 ± 0.5 kcal/mol
  C[C+]1CCCC1F   barrier 44.5 ± 0.5 kcal/mol; ΔE = 6.7 ± 0.5 kcal/mol

CC1(N2OO2)CO1.N=C1C=C[SiH2]1
  CC(C)(O[SiH]1C=CC1=N)N1OO1   barrier 42.1 ± 1.0 kcal/mol; ΔE = -73.7 ± 0.8 kcal/mol

C=NCO.O
  OCNCO   barrier 45.7 ± 0.3 kcal/mol; ΔE = -13.3 ± 0.3 kcal/mol
  CN(O)CO   barrier 80.5 ± 0.4 kcal/mol; ΔE = 19.2 ± 0.4 kcal/mol

CCCCOS(=O)(=O)O
  CCCC[OH+]S(=O)(=O)[O-]   barrier 37.9 ± 0.6 kcal/mol; ΔE = 15.2 ± 0.6 kcal/mol
  C=CCC.O=S(=O)(O)O   barrier 44.2 ± 0.7 kcal/mol; ΔE = 17.6 ± 0.6 kcal/mol
  CC1CCOS1(=O)(O)O   barrier 94.6 ± 0.7 kcal/mol; ΔE = 39.2 ± 0.7 kcal/mol

BO.C/N=C/CCl
  BOC(CCl)NC   barrier 31.1 ± 0.5 kcal/mol; ΔE = -13.2 ± 0.5 kcal/mol
  BO/C(CCl)=N\C.[H][H]   barrier 85.4 ± 0.5 kcal/mol; ΔE = 17.3 ± 0.5 kcal/mol